CC(=C=O)CC(=O)O with 7 partners: lowest calculated barriers found (electronic energies, gas phase; relative to separate molecules; closed-shell steps only; from a machine-learned potential)

barrier and reaction energy in kJ/mol
diazomethane → C/C(CC(=O)O)=C1\CN=NO1   31 ± 3   -66 ± 3
hydrogen sulfide → CC(CC(=O)O)C(=O)S   134 ± 3   -138 ± 3
dimethylamine → CC(=C=O)CC(O)(O)N(C)C   137 ± 3   -3 ± 3
methanol → COC(=O)C(C)CC(=O)O   152 ± 2   -187 ± 2
hydrogen cyanide → C=C(CC(=O)O)C(=O)C=N   157 ± 3   -53 ± 3
hydroxylamine → CC(CC(=O)O)C(=O)ON   170 ± 3   -178 ± 3
trimethylphosphine → CC(=C=O)CC(O)(O)CP(C)C   331 ± 4   -9 ± 4